Computed reactions and barriers (electronic energies, gas phase; relative to separate molecules; ±4 kJ/mol)

C(=C\[C:1]#[N:2])/Cc1ccccc1.[SH2:3]>>C(=C\[C:1](=[NH:2])[SH:3])/Cc1ccccc1
broken S3–H4; formed C1–S3, N2–H4
activation energy 207 kJ/mol, energy change -24 kJ/mol

C(/C=C/Cc1ccccc1)#[N:1].[SH2:2]>>[C](/C=C/Cc1ccccc1)[NH:1][SH:2]
broken S2–H3; formed N1–S2, N1–H3
activation energy 240 kJ/mol, energy change 197 kJ/mol